Calculated reactions, lowest barriers found (gas phase, no zero-point energy; relative to separate molecules; from a machine-learned potential, ±1 kcal/mol)

reaction, barrier, reaction energy (kcal/mol)
C/C(Cl)=C(/N)O.CSN1C=C(C=N)S1 >> CSN1C=C([C@@H](N)[C@@](C)(Cl)C(N)=O)S1  -2.2  -43.5